Loss of methanethiol, calculated reaction energy and barrier (gas phase, electronic energies; products apart; closed-shell steps only; machine-learned potential)

reaction energy, barrier in kJ/mol
CSC(N)(N)C(C)=N>>CC(=N)C(=N)N.CS  28 ± 2  146 ± 2
CSC(=O)C(=O)C(=O)O>>CS.O=C1OC(=O)C1=O  133 ± 3  206 ± 3
CSN(CBr)SC>>CS.CS/N=C\Br  28 ± 2  233 ± 9
CSC=C=C1CPOCO1>>C#CC1=CPOCO1.CS  111 ± 3  249 ± 3
CSC1(CO)NC(C)=C1C>>C=C1NC(CO)=C1C.CS  127 ± 3  253 ± 3
CSC1(CO)NC(C)=C1C>>CC1=C(C)C(CO)=N1.CS  210 ± 3  254 ± 3
CSC1(C)CCOCCS1>>C=C1CCOCCS1.CS  95 ± 3  256 ± 9
CSCC=C=O>>C=C=C=O.CS  165 ± 2  281 ± 2
CSC(=O)C(C)SC>>CS.CSC(C)=C=O  148 ± 2  306 ± 2
CS[C@H](C)[C@H](SN)SP>>C=CC(SN)SP.CS  108 ± 3  307 ± 9
C=C/C(CC)=C(/C)SC>>C=C=C(C=C)CC.CS  145 ± 3  348 ± 3